Substituent effects on [R]C1=CC(=O)NC1=O with vinyl alcohol (addition), calculated (gas phase, no zero-point energy; relative to separate molecules; lowest routes found; ±0.9 kcal/mol)

R = cyclopropyl: C=CO.O=C1C=C(C2CC2)C(=O)N1 → O=CCC1(O)C=C(C2CC2)C(=O)N1

| R | barrier (kcal/mol) | reaction energy (kcal/mol) |
|---|---|---|
| dihydroxyboryl | 21 | -14 |
| ethyl | 23 | -11 |
| aminomethyl | 23 | -12 |
| cyclopropyl | 24 | -10 |
| trifluoromethoxy | 26 | -13 |